COC(=O)/C=C/CCl with 11 partners: lowest calculated barriers found (electronic energies, gas phase; relative to separate molecules; from a machine-learned potential, ±0.8 kcal/mol)

barrier and reaction energy in kcal/mol
hydroxyborane → COC(=O)C(BO)CCCl   15.1   -36.4
isoprene → COC(=O)[C@@H]1CC(C)=CC[C@H]1CCl   17.2   -45.2
hydrazine → COC(=O)CC(CCl)NN   32.6   -23.3
silane → CO/C(=C/CCCl)O[SiH3]   34.5   -27.6
methanethiol → COC(O)(/C=C/CCl)SC   38.6   5.8
nitrone → COC(=O)[C@@H]1CN(C)O[C@H]1CCl   7.5   -32.4
formic acid → COC(=O)CC(CCl)OC=O   30.3   -15.7
acetic acid → COC(=O)C(CCCl)OC(C)=O   39.8   -13.8
ozone → COC(=O)[C@@H]1OOO[C@H]1CCl   3.9   -51.9
methyl vinyl ether → COC(=O)[C@@H](/C=C\Cl)[C@H](C)OC   34.0   -20.9
phosphine → COC(=O)CC(P)CCl   41.4   -24.5